Computed barriers for different R in [R]C=C=C with 2-methoxybutadiene ([4+2] cycloaddition) (gas phase, electronic energies; relative to separate molecules; lowest routes found; ±2 kJ/mol)

R = hydroxymethyl: C=C=CCO.C=CC(=C)OC → C=C1CC=C(OC)CC1CO

barrier relative to R = H, reaction energy (kJ/mol)
R = chloro, -28, -253
R = fluoro, -16, -263
R = hydroxymethyl, -2, -232
R = H, 0, -218
R = methoxy, 11, -234
(R = H: 116 kJ/mol)